Lowest calculated barriers found (gas phase, no zero-point energy; relative to separate molecules; products apart, ions in contact)

reaction, reaction energy, barrier (kJ/mol)
C[C@H]1OC[C@@H](C)[C@](O)(Cl)O1 -> C[C@H]1OC[C@@H](C)C(=O)O1.Cl | 15 ± 3 | 106 ± 3
C[C@H]1OC[C@@H](C)[C@](O)(Cl)O1 -> CC1=C(O)OC(C)OC1.Cl | 84 ± 3 | 152 ± 3
C[C@H]1OC[C@@H](C)[C@](O)(Cl)O1 -> C[C@H](O)OC[C@@H](C)C(=O)Cl | 11 ± 3 | 195 ± 3
C[C@H]1OC[C@@H](C)[C@](O)(Cl)O1 -> C=CO[C@@](O)(Cl)[C@H](C)CO | 96 ± 3 | 314 ± 3
C[C@H]1OC[C@@H](C)[C@](O)(Cl)O1 -> C=C(C)[C@](O)(Cl)O[C@@H](C)O | 59 ± 3 | 340 ± 3
C[C@H]1OC[C@@H](C)[C@](O)(Cl)O1 -> CCCOC(C)OC(=O)Cl | 9 ± 3 | 387 ± 3
CC1(C)C=CCC(O)=N1 -> CC1(C)C=CCC(=O)N1 | -37 ± 3 | 141 ± 3
CC1(C)C=CCC(O)=N1 -> CC1(C)C2CC=C(O)N21 | 122 ± 3 | 293 ± 3
CC1(C)C=CCC(O)=N1 -> CC1(C)[C@H]2C=C[C@@H](O)N21 | 152 ± 3 | 332 ± 9
CC1(C)C=CCC(O)=N1 -> CC1(C)C=CC=C=N1.O | 285 ± 3 | 357 ± 3
CC1(C)C=CCC(O)=N1 -> C/C=C\C(C)(C)N=C=O | 31 ± 3 | 359 ± 3
CC1(C)C=CCC(O)=N1 -> C[C@]12C[C@H]1CCC(O)=N2 | 40 ± 3 | 362 ± 3
N=C=NC1=NOC(=O)C1 -> N#C/N=C1/CC(=O)ON1 | 2 ± 3 | 140 ± 3
N=C=NC1=NOC(=O)C1 -> N#CN=C=N.O=C1CO1 | 131 ± 3 | 287 ± 3
N=C=NC1=NOC(=O)C1 -> N=C=N/C(C=C=O)=N/O | 98 ± 3 | 300 ± 3
N=C=NC1=NOC(=O)C1 -> N=C=Nc1cc(O)on1 | 27 ± 3 | 309 ± 3
CC1(Br)CCOCO1 -> CC(=O)CCOCBr | 23 ± 2 | 199 ± 3
CC1(Br)CCOCO1 -> C=CC(C)(Br)OCO | 68 ± 2 | 336 ± 2
CC1(Br)CCOCO1 -> C=C(Br)CCOCO | 79 ± 2 | 338 ± 2
CC1(Br)CCOCO1 -> CCC(C)(Br)OC=O | -34 ± 2 | 395 ± 9
CC1(Br)CCOCO1 -> COC(C)(Br)CC=O | 40 ± 2 | 410 ± 9
C=C(C)[C@H]1CO[C@H]1O -> CC(C)=CCOC=O | -95 ± 1 | 134 ± 1
C=C(C)[C@H]1CO[C@H]1O -> C=C(C)C(C=O)CO | -44 ± 1 | 179 ± 1
COC([O-])(O)/C=C/[SiH3] -> CO.O=C([O-])/C=C/[SiH3] | -112 ± 2 | 33 ± 2
COC([O-])(O)/C=C/[SiH3] -> COC(=O)C(O)[CH-][SiH3] | 29 ± 2 | 65 ± 2
COC([O-])(O)/C=C/[SiH3] -> COC(=O)/C=C/[SiH3].[OH-] | 70 ± 2 | 88 ± 2
COC([O-])(O)/C=C/[SiH3] -> C=C[SiH3].COC(=O)[O-] | -91 ± 2 | 142 ± 2
C#CO[C@H](N)[C@H](C)O -> C=C=O.CC(O)C=N | -60 ± 2 | 84 ± 2
C#CO[C@H](N)[C@H](C)O -> C#COC(N)C=C.O | 76 ± 2 | 335 ± 2
C/N=C1\CCCC=C1C=N -> C#N.CNC1=C=CCCC1 | 221 ± 3 | 229 ± 3
C/N=C1\CCCC=C1C=N -> C/N=C1\CCC=C\C1=C\N | -24 ± 3 | 369 ± 3
C/N=C1\CCCC=C1C=N -> C=NC(=C)/C(C=N)=C\CC | 102 ± 3 | 430 ± 3
C=CNNC(N)=S -> C=CN/N=C(\N)S | 49 ± 2 | 147 ± 2
C=CNNC(N)=S -> N=CCSC(=N)N | -67 ± 2 | 149 ± 2
C=CNNC(N)=S -> C/C=[NH+]\NC(=N)[S-] | 124 ± 2 | 156 ± 2
C=CNNC(N)=S -> C=CNNC(=N)S | 58 ± 2 | 177 ± 2
C=CNNC(N)=S -> C=CN[NH2+]C(=N)[S-] | 115 ± 2 | 205 ± 2
C=CNNC(N)=S -> C/C=N/NC(N)=S | -53 ± 2 | 246 ± 2
C=CNNC(N)=S -> C=C=N.N=C(N)S | 57 ± 2 | 250 ± 2
BOC(N)OB(C)N -> BOB(C)N.NC=O | -2 ± 2 | 102 ± 2
BOC(N)OB(C)N -> CBOC(N)OBN | -9 ± 2 | 125 ± 2
BOC(N)OB(C)N -> BOC=N.CB(N)O | 54 ± 2 | 234 ± 2
N/C=C\c1nosso1.S=C1CC(Br)=N1 -> N=C[C@H](c1nosso1)[C@@]1(Br)CC(=S)N1 | -122 ± 4 | 60 ± 5
S=C/N=C1\CCOCO1 -> C1=NC2(CCOCO2)S1 | 19 ± 3 | 51 ± 3
S=C/N=C1\CCOCO1 -> S/C=N\C1=CCOCO1 | 24 ± 3 | 105 ± 3
S=C/N=C1\CCOCO1 -> S/C=N\[C@]12CCO[C@H]1O2 | 48 ± 3 | 212 ± 3